Loss of hydrogen, calculated reaction energy and barrier (gas phase, no zero-point energy; products apart; closed-shell steps only; ±0.4 kcal/mol)

(reaction energy, barrier; kcal/mol)
C[BH-](C)[OH+]CS → CB(C)OCS.[H][H]: -19.4, 24.0
CN(BO)CS → CN1CSB1O.[H][H]: 12.3, 57.4
NN/C([SiH3])=C\Br → Br/C=C1\NN[SiH2]1.[H][H]: 30.5, 70.2
C[C@@H]1CCO[C@@]1(O)CN → CC(CC=O)/C(O)=C/N.[H][H]: 37.4, 86.2
O=CCSCF → O=C1CSC1F.[H][H]: 28.5, 97.0
OCC1CCNCO1 → O=CC1CCNCO1.[H][H]: 30.9, 99.2